Computed reactions and their energies (gas phase, no zero-point energy; relative to separate molecules)

reaction, reaction energy (kcal/mol)
CN(C=S)SS.OCC1CP1>>CN(CSP1CC1CO)SS  -22.9 ± 0.8
O[C@]1([C@H]([SiH3])CCl)CNO1>>O=C(CNO)C([SiH3])CCl  -14.7 ± 0.6
S=CC1=C2CC1CO2>>C1=C2[C@H]3CO[C@@]2(C3)S1  -27.7 ± 2.1
S=CC1=C2CC1CO2>>C=C1OCC=C1C=S  -86.5 ± 2.1
S=CC1=C2CC1CO2>>O=C1C[C@H]2C[C@@]12C=S  -77.0 ± 2.1
[CH2+]C(C)=C1CCC1>>C[C+]1CCC12CC2  +1.8 ± 0.3
[CH2+]C(C)=C1CCC1>>C=C1CCC[C+]1C  -23.6 ± 0.3